Calculated relative energies of isomers, kJ/mol (gas phase, no zero-point energy; best shapes found; from a machine-learned potential, ±2 kJ/mol)

CC(C)(C)C1=CCCOC(=O)C1=O < CC(C)(C)C1=C(C(=O)O)OCC=C1 < C=C/C=C(\C(=O)C(=O)O)C(C)(C)C
0, 16, 21